Calculated reaction path (gas phase, no zero-point energy; ±3 kJ/mol)

O=C(F)C1(S)CCOC1 → F.O=C1SC12CCOC2 (loss of hydrogen fluoride)

Reactant (Å):
O 0.5 2.0 -1.5
C -0.3 1.5 -0.7
F -1.2 2.4 -0.1
C -0.5 0.1 -0.3
S -2.1 -0.5 -0.9
C 0.6 -0.8 -0.8
C 1.6 -0.8 0.4
O 1.1 0.1 1.4
C -0.3 -0.0 1.2
H -2.9 0.4 -0.3
H 1.0 -0.4 -1.7
H 0.2 -1.8 -1.0
H 2.6 -0.3 0.1
H 1.8 -1.8 0.8
H -0.8 0.8 1.8
H -0.7 -1.0 1.6

Transition state (Å), 176 kJ/mol above it:
O 0.1 2.2 -1.4
C -0.3 1.4 -0.8
F -2.0 2.1 -0.1
C -0.5 0.0 -0.3
S -2.2 -0.4 -0.9
C 0.7 -0.9 -0.8
C 1.7 -0.8 0.4
O 1.1 0.1 1.3
C -0.3 -0.0 1.2
H -2.4 1.1 -0.4
H 1.1 -0.5 -1.7
H 0.3 -1.9 -1.0
H 2.7 -0.4 0.1
H 1.8 -1.8 0.8
H -0.7 0.8 1.7
H -0.7 -1.0 1.6

Product (Å), at 89 kJ/mol:
O -0.7 2.0 -2.1
C -0.8 1.0 -1.4
F -3.0 1.2 1.5
C -0.1 0.1 -0.5
S -1.9 -0.3 -1.1
C 1.0 -0.8 -0.9
C 1.7 -1.1 0.4
O 1.4 0.1 1.2
C 0.1 0.5 1.0
H -2.9 0.8 0.7
H 1.7 -0.2 -1.5
H 0.7 -1.6 -1.5
H 2.7 -1.3 0.4
H 1.2 -1.9 0.9
H -0.0 1.5 1.2
H -0.6 -0.1 1.6

Changing bonds at start, saddle and product (Å; atoms numbered as listed): C2–F3 1.35, 1.95, 3.72; S5–H10 1.34, 1.65, 2.31; C2–S5 2.71, 2.55, 1.80; F3–H10 2.58, 1.13, 0.93


CN1CCC(O)(O)OC1 → CN(CO)CCC(=O)O

Reactant (Å):
C 0.5 -1.8 -1.7
N -0.1 -0.6 -1.0
C 1.0 0.3 -0.7
C 0.3 1.5 0.1
C -0.5 1.0 1.2
O -1.3 2.0 1.8
O 0.4 0.6 2.2
O -1.4 0.0 0.8
C -0.8 -1.1 0.2
H -0.3 -2.5 -2.0
H 0.9 -1.5 -2.6
H 1.2 -2.3 -1.1
H 1.7 -0.2 -0.0
H 1.5 0.6 -1.6
H 1.1 2.2 0.4
H -0.3 2.0 -0.6
H -2.1 2.0 1.3
H -0.2 0.4 3.0
H -1.5 -1.8 -0.1
H -0.0 -1.5 0.9

Transition state (Å), 172 kJ/mol above it:
C 0.2 -1.6 -1.9
N -0.2 -0.6 -1.0
C 1.0 0.2 -0.5
C 0.6 1.5 0.2
C -0.2 1.3 1.4
O -1.4 1.9 1.5
O 0.5 1.2 2.5
O -1.1 -0.3 1.2
C -0.9 -1.2 0.2
H -0.7 -2.1 -2.2
H 0.7 -1.1 -2.8
H 0.9 -2.3 -1.5
H 1.6 -0.4 0.2
H 1.6 0.4 -1.3
H 1.4 2.1 0.4
H -0.1 2.1 -0.6
H -1.8 0.8 1.2
H -0.1 1.2 3.3
H -1.8 -1.7 -0.2
H -0.2 -2.0 0.6

Product (Å), at -9 kJ/mol:
C -0.2 -1.0 -2.0
N -0.3 -0.6 -0.6
C 1.0 -0.0 -0.1
C 0.8 1.5 0.0
C -0.1 1.8 1.2
O -1.3 2.0 1.1
O 0.6 1.8 2.4
O -1.2 -1.1 1.5
C -0.8 -1.6 0.3
H -1.1 -1.4 -2.3
H 0.1 -0.2 -2.6
H 0.6 -1.8 -2.1
H 1.2 -0.5 0.8
H 1.8 -0.2 -0.8
H 1.8 1.9 0.2
H 0.4 1.9 -0.9
H -1.7 -0.3 1.3
H -0.1 1.9 3.1
H -1.6 -2.1 -0.3
H -0.1 -2.4 0.5

Changing bonds at start, saddle and product (Å; atoms numbered as listed): C5–O8 1.41, 1.85, 3.09; O6–H17 0.96, 1.19, 2.35; O8–H17 2.18, 1.26, 0.96